Isomers by computed energy, eV (gas phase, no zero-point energy; best shapes found; ±0.03 eV)

| isomer | energy |
|---|---|
| CC(C)(C)C(=O)S | 0.00 |
| COC(=S)C(C)C | 0.58 |
| COC(S)=C(C)C | 1.28 |

| isomer | energy |
|---|---|
| O=C1NCCN(S)C1Cl | 0.00 |
| O=C=NCCN(S)CCl | 0.41 |
| OC1=NCCN(S)C1Cl | 0.41 |
| C=CN(S)C(Cl)C(=N)O | 1.08 |
| NCCN1SC(=O)C1Cl | 1.16 |
| OC1=C(Cl)N(S)CCN1 | 1.18 |
| C=NC(=O)C(Cl)N(C)S | 1.30 |
| O[C@]12NCCN(S1)[C@@H]2Cl | 1.36 |
| N=CCN(S)C(Cl)C=O | 1.50 |
| [O-]C1=NCC[NH+](S)C1Cl | 2.54 |

| isomer | energy |
|---|---|
| N=C(CCS)NN | 0.00 |
| CC(N)(C=S)NN | 0.55 |
| NN[C@]1(N)C[C@@H]1S | 0.93 |

| isomer | energy |
|---|---|
| C[C@H]1C[C@H](S)OCC1(C)C | 0.00 |
| C[C@H]1C[C@H](S)C[C@]1(C)CO | 0.01 |
| CC(C)C(C)(C)COC=S | 0.37 |
| CC(CC=S)C(C)(C)CO | 0.70 |